Calculated reactions (gas phase, no zero-point energy; closed-shell steps only; from a machine-learned potential)

Reactions of CC(=O)NCCC(C)(C)C

| product | barrier (kcal/mol) | kind |
|---|---|---|
| CC(C)(C)C[C@@H]1N[C@]1(C)O | 84 ± 1 |  |
| C.CC(C)(C)CCN=C=O | 87 ± 1 | loss of methane |
| CC1NCCC(C)(C)CO1 | 125 ± 1 |  |

Reactions of CCOC(F)(F)F

| product | barrier (kcal/mol) | kind |
|---|---|---|
| C=C.OC(F)(F)F | 65 ± 1 | loss of ethylene |
| C=C.F.O=C(F)F | 68 ± 1 |  |
| CCF.O=C(F)F | 71 ± 1 |  |
| CC=O.FC(F)F | 110 ± 2 | loss of acetaldehyde |

Reactions of CCc1ccccc1

| product | barrier (kcal/mol) | kind |
|---|---|---|
| C1=CC2(C=CC1)CC2 | 91 ± 1 |  |
| C=C.c1ccccc1 | 94 ± 2 | loss of ethylene |
| CC=C1C=CCC=C1 | 97 ± 1 | [1,5] hydrogen shift |
| CC[C@]12[C@@H]3[C@H]1C=C[C@@H]32 | 101 ± 1 |  |
| CCC1=C=CC=CC1 | 108 ± 1 | [1,5] hydrogen shift |

Reactions of CC(=O)CCCc1ccccc1

| product | barrier (kcal/mol) | kind |
|---|---|---|
| C[C@@]12CCCC3=C[C@@H]1C=C[C@H]3O2 | 69 ± 1 |  |
| C=C1C=CC=CC1.C=CC(C)=O | 70 ± 1 |  |